Computed reactions, easiest found (electronic energies, gas phase; relative to separate molecules; products apart, ions in contact; closed-shell steps only; machine-learned potential)

Reactant: CC(=C=C[SiH3])C(C)C
Product: C/C(=C\C=[SiH2])C(C)C
Barrier: 55.9 ± 0.6 kcal/mol
Reaction energy: 7.0 ± 0.6 kcal/mol

Reactant: CC(=C=C[SiH3])C(C)C
Product: CC(C)C(C)C1=C[SiH2]1
Barrier: 57.3 ± 0.6 kcal/mol
Reaction energy: 5.1 ± 0.6 kcal/mol

Reactant: CC(=C=C[SiH3])C(C)C
Product: C=CC.CC#CC[SiH3]
Barrier: 60.0 ± 0.6 kcal/mol
Reaction energy: 26.4 ± 0.6 kcal/mol

Reactant: CC(=C=C[SiH3])C(C)C
Product: C#CC(=C)C(C)C.[SiH4]
Barrier: 75.5 ± 0.6 kcal/mol
Reaction energy: 34.2 ± 0.6 kcal/mol

Reactant: CC(=C=C[SiH3])C(C)C
Product: CC1=C(C[SiH3])C1(C)C
Barrier: 98.7 ± 0.6 kcal/mol
Reaction energy: 17.0 ± 0.6 kcal/mol

Reactant: CC(=C=C[SiH3])C(C)C
Product: CC(C)C1=C(C[SiH3])C1
Barrier: 99.7 ± 0.6 kcal/mol
Reaction energy: 20.0 ± 0.6 kcal/mol

Reactant: CC(=C=C[SiH3])C(C)C
Product: C=C=C(C)C(C)C[SiH3]
Barrier: 100.1 ± 0.6 kcal/mol
Reaction energy: 4.8 ± 0.6 kcal/mol

Reactant: CC(=C=C[SiH3])C(C)C
Product: CC1=C[C@H]([SiH3])C[C@@H]1C
Barrier: 105.4 ± 0.6 kcal/mol
Reaction energy: -24.1 ± 0.6 kcal/mol


Reactant: NSC1(O)PCO[SiH2]N1CCl
Product: NS/C(=N\CCl)PCO[SiH2]O
Barrier: 34.5 ± 0.8 kcal/mol
Reaction energy: -6.5 ± 0.8 kcal/mol

Reactant: NSC1(O)PCO[SiH2]N1CCl
Product: NSC(=O)PCO[SiH2]NCCl
Barrier: 49.6 ± 0.8 kcal/mol
Reaction energy: -4.4 ± 0.8 kcal/mol

Reactant: NSC1(O)PCO[SiH2]N1CCl
Product: C=PC(O)(SN)N(CCl)[SiH2]O
Barrier: 54.7 ± 0.9 kcal/mol
Reaction energy: 3.3 ± 0.8 kcal/mol

Reactant: NSC1(O)PCO[SiH2]N1CCl
Product: NSC1=PCO[SiH2]N1CCl.O
Barrier: 55.4 ± 0.8 kcal/mol
Reaction energy: 9.7 ± 0.8 kcal/mol

Reactant: NSC1(O)PCO[SiH2]N1CCl
Product: NSC(=O)N(CCl)[SiH2]OCP
Barrier: 61.0 ± 0.8 kcal/mol
Reaction energy: -9.5 ± 0.8 kcal/mol


Reactant: C=CC1=P(C)=C1.NC1CC1=C=O
Product: CP1C=C1CCC(=O)C1=CC1N
Barrier: 34.8 ± 0.8 kcal/mol
Reaction energy: -13.2 ± 0.8 kcal/mol

Reactant: C=CC1=P(C)=C1.NC1CC1=C=O
Product: CP1C=C1CCC(=O)C1=C(N)C1
Barrier: 36.5 ± 0.8 kcal/mol
Reaction energy: -22.2 ± 0.8 kcal/mol

Reactant: C=CC1=P(C)=C1.NC1CC1=C=O
Product: C=C[C@H]1[C@H](N[C@H]2CC2=C=O)P1C
Barrier: 75.5 ± 0.9 kcal/mol
Reaction energy: -29.4 ± 0.8 kcal/mol


Reactant: C=C(NC)NC.SC1=C(Br)OC1
Product: C/N=C(\C[C@]1(S)CO[C@H]1Br)NC
Barrier: 34.4 ± 0.8 kcal/mol
Reaction energy: -37.9 ± 0.8 kcal/mol


Reactant: C/C(O)=[O+]/C[SiH3]
Product: CC1=[O+]C[SiH2]O1.[H][H]
Barrier: 24.9 ± 0.4 kcal/mol
Reaction energy: -15.6 ± 0.4 kcal/mol

Reactant: C/C(O)=[O+]/C[SiH3]
Product: C[SiH2]/[O+]=C(/C)O
Barrier: 30.9 ± 0.4 kcal/mol
Reaction energy: -48.7 ± 0.4 kcal/mol

Reactant: C/C(O)=[O+]/C[SiH3]
Product: C/[O+]=C(/C)O[SiH3]
Barrier: 34.2 ± 0.4 kcal/mol
Reaction energy: -29.4 ± 0.4 kcal/mol

Reactant: C/C(O)=[O+]/C[SiH3]
Product: C/C=[O+]/C[SiH2]O
Barrier: 35.3 ± 0.4 kcal/mol
Reaction energy: -22.6 ± 0.4 kcal/mol

Reactant: C/C(O)=[O+]/C[SiH3]
Product: CC1=[O+]C[SiH2]1.O
Barrier: 73.0 ± 0.4 kcal/mol
Reaction energy: 13.6 ± 0.4 kcal/mol


Reactant: C=C1C#CC=C1.NCOC[SiH3]
Product: C=C1C=C=CC1[SiH2]COCN
Barrier: 34.5 ± 0.9 kcal/mol
Reaction energy: -52.3 ± 2.1 kcal/mol


Reactant: O[C@H]1O[C@@H]1CC=S
Product: O=CC(O)CC=S
Barrier: 39.4 ± 0.5 kcal/mol
Reaction energy: -17.3 ± 0.5 kcal/mol

Reactant: O[C@H]1O[C@@H]1CC=S
Product: OC(O)/C=C\C=S
Barrier: 55.1 ± 0.5 kcal/mol
Reaction energy: -14.4 ± 0.5 kcal/mol

Reactant: O[C@H]1O[C@@H]1CC=S
Product: OC(O)/C=C/C=S
Barrier: 55.3 ± 0.5 kcal/mol
Reaction energy: -17.5 ± 0.5 kcal/mol

Reactant: O[C@H]1O[C@@H]1CC=S
Product: O[C@H]1O[C@@H]1/C=C/S
Barrier: 58.5 ± 0.5 kcal/mol
Reaction energy: -0.6 ± 0.5 kcal/mol

Reactant: O[C@H]1O[C@@H]1CC=S
Product: C=CC=S.O=CO
Barrier: 63.7 ± 0.5 kcal/mol
Reaction energy: -16.1 ± 0.5 kcal/mol

Reactant: O[C@H]1O[C@@H]1CC=S
Product: O=COCCC=S
Barrier: 64.6 ± 2.1 kcal/mol
Reaction energy: -26.5 ± 0.5 kcal/mol

Reactant: O[C@H]1O[C@@H]1CC=S
Product: O=C(O)CCC=S
Barrier: 65.7 ± 2.1 kcal/mol
Reaction energy: -41.9 ± 0.5 kcal/mol


Reactant: CN(C)CC(=O)OO
Product: C[N+](C)=CC(=O)O.[OH-]
Barrier: 76.5 ± 0.6 kcal/mol
Reaction energy: 14.7 ± 2.1 kcal/mol

Reactant: CN(C)CC(=O)OO
Product: CN1CC(O)(OO)C1
Barrier: 94.3 ± 0.6 kcal/mol
Reaction energy: 24.5 ± 0.6 kcal/mol